Calculated reactions, lowest barriers found (electronic energies, gas phase; products apart; closed-shell steps only; from a machine-learned potential)

Reactions of CC(CS)N[N+](=O)[O-]
- CC(CS)/N=[N+](\[O-])O: Ea = 168 ± 2 kJ/mol, ΔE 38 ± 2 kJ/mol
- CC(=N)CS.O=NO: Ea = 228 ± 2 kJ/mol, ΔE 0 ± 2 kJ/mol
- C=CCS.N=[N+]([O-])O: Ea = 249 ± 2 kJ/mol, ΔE 138 ± 2 kJ/mol
- CC(C[SH]=O)NN=O: Ea = 312 ± 3 kJ/mol, ΔE 6 ± 2 kJ/mol
Reactions of COP(=O)(OC)C(C)CC(N)=O
- COP(=O)(OC)C(C)CC(=N)O: Ea = 207 ± 4 kJ/mol, ΔE 67 ± 4 kJ/mol
- COP1(O)(OC)OC(=N)CC1C: Ea = 212 ± 4 kJ/mol, ΔE 128 ± 4 kJ/mol
- COP1(O)(C(C)CC(N)=O)CO1: Ea = 286 ± 4 kJ/mol, ΔE 201 ± 4 kJ/mol
- COP(O)(OC)=C(C)CC(N)=O: Ea = 308 ± 4 kJ/mol, ΔE 175 ± 4 kJ/mol
- COP(=O)(OC)C(C)C=C=O.N: Ea = 356 ± 4 kJ/mol, ΔE 169 ± 4 kJ/mol
- COP(=O)(OC)C(C)C.N=C=O: Ea = 394 ± 4 kJ/mol, ΔE 76 ± 4 kJ/mol
- CCCC(=O)NP(=O)(OC)OC: Ea = 434 ± 4 kJ/mol, ΔE -15 ± 4 kJ/mol
Reactions of CC(=O)OCC(C)N[N+](=O)[O-]
- CC(=O)OCC(C)/N=[N+](\[O-])O: Ea = 166 ± 3 kJ/mol, ΔE 35 ± 3 kJ/mol
- CC(=N)COC(C)=O.O=NO: Ea = 219 ± 3 kJ/mol, ΔE 1 ± 3 kJ/mol
- CC(=O)OCC(C)O[N+](=N)[O-]: Ea = 294 ± 3 kJ/mol, ΔE 55 ± 3 kJ/mol
- C=O.CC(=O)ON=O.CC=N: Ea = 361 ± 9 kJ/mol, ΔE 134 ± 3 kJ/mol